Lowest calculated barriers found (gas phase, no zero-point energy; relative to the pair in contact; products in contact; from a machine-learned potential, ±0.5 kcal/mol)

Reactant: CC#[O+].COC(=O)C=N
Product: C/[O+]=C(/C=N)OC(C)=O
Reaction energy: 0 kcal/mol
Barrier: 0 kcal/mol

---

Reactant: C=N.[NH4+]
Product: C=[NH2+].N
Reaction energy: 0 kcal/mol
Barrier: 1 kcal/mol

---

Reactant: C=N.[N-]=[N+]=[N-]
Product: C1[N-]N=NN1
Reaction energy: 20 kcal/mol
Barrier: 32 kcal/mol

Reactant: C=N.[N-]=[N+]=[N-]
Product: C=[N-].[N-]=[N+]=N
Reaction energy: 43 kcal/mol
Barrier: 44 kcal/mol

Reactant: C=N.[N-]=[N+]=[N-]
Product: N=C/N=N\[NH-]
Reaction energy: 6 kcal/mol
Barrier: 48 kcal/mol

Reactant: C=N.[N-]=[N+]=[N-]
Product: [N-]=[N+]([NH-])C=N
Reaction energy: 36 kcal/mol
Barrier: 61 kcal/mol

Reactant: C=N.[N-]=[N+]=[N-]
Product: C=N[NH-].N#N
Reaction energy: -6 kcal/mol
Barrier: 69 kcal/mol

---

Reactant: N=Cc1cccs1.[N-]=[N+]=[N-]
Product: N=CC1=C[C@H]2N=N[N-][C@H]2S1
Reaction energy: 12 kcal/mol
Barrier: 30 kcal/mol

Reactant: N=Cc1cccs1.[N-]=[N+]=[N-]
Product: N=CC1=NN=NC1/C=C\[S-]
Reaction energy: 6 kcal/mol
Barrier: 37 kcal/mol

Reactant: N=Cc1cccs1.[N-]=[N+]=[N-]
Product: [N-]=N/N=C/C=C\C(=S)C=N
Reaction energy: 24 kcal/mol
Barrier: 44 kcal/mol

Reactant: N=Cc1cccs1.[N-]=[N+]=[N-]
Product: [N-]=N/N=C(C=N)\C=C/C=S
Reaction energy: 21 kcal/mol
Barrier: 46 kcal/mol

Reactant: N=Cc1cccs1.[N-]=[N+]=[N-]
Product: [C-]#N.[N-]=[N+]=N.c1ccsc1
Reaction energy: 7 kcal/mol
Barrier: 51 kcal/mol

Reactant: N=Cc1cccs1.[N-]=[N+]=[N-]
Product: N#N.[NH-]/N=C/c1cccs1
Reaction energy: -17 kcal/mol
Barrier: 66 kcal/mol

---

Reactant: N=C[N+](=O)[O-].[BH4-]
Product: B.C=N.O=N[O-]
Reaction energy: 3 kcal/mol
Barrier: 12 kcal/mol

Reactant: N=C[N+](=O)[O-].[BH4-]
Product: [BH3-][NH2+]C=[N+]([O-])[O-]
Reaction energy: -36 kcal/mol
Barrier: 17 kcal/mol

---

Reactant: CC#CC=N.[BH4-]
Product: B.CC=C=C[NH-]
Reaction energy: 13 kcal/mol
Barrier: 16 kcal/mol

Reactant: CC#CC=N.[BH4-]
Product: B.C/[C-]=C/C=N
Reaction energy: 16 kcal/mol
Barrier: 17 kcal/mol

Reactant: CC#CC=N.[BH4-]
Product: B/C(=[C-]\C)C=N.[H][H]
Reaction energy: 32 kcal/mol
Barrier: 59 kcal/mol